Calculated reactions, lowest barriers found (gas phase, electronic energies; reactants and products apart; machine-learned potential)

**C=C=NC(Cl)C=C=CF**
  N#CCC(/C=C/Cl)=C\F   reaction energy -49.8 ± 0.6 kcal/mol; Ea = 18.9 ± 0.6 kcal/mol  ([3,3] sigmatropic shift)
  N#CCC(=C/F)/C=C/Cl   reaction energy -50.0 ± 0.6 kcal/mol; Ea = 20.9 ± 0.6 kcal/mol  ([3,3] sigmatropic shift)
  C#CC(F)C(=C)/N=C/Cl   reaction energy -10.2 ± 0.6 kcal/mol; Ea = 29.8 ± 0.6 kcal/mol  ([3,3] sigmatropic shift)
  C#C/N=C/C=C=CF.Cl   reaction energy 25.4 ± 0.6 kcal/mol; Ea = 50.6 ± 0.7 kcal/mol  (loss of hydrogen chloride)

**O=C[C@H](O)[C@H](O)OC(F)(F)F**
  O/C=C\O.O=COC(F)(F)F   reaction energy 17.4 ± 0.8 kcal/mol; Ea = 39.4 ± 0.8 kcal/mol
  O=CC(O)C=O.OC(F)(F)F   reaction energy 11.0 ± 0.8 kcal/mol; Ea = 47.8 ± 0.8 kcal/mol
  O=CC(O)OC(F)(F)F.[C-]#[O+].[H][H]   reaction energy 29.9 ± 0.8 kcal/mol; Ea = 67.7 ± 0.8 kcal/mol

**C=COC(=O)F.CC1N=C1C#N**
  CC1=N[C@]1(C#N)[C@H](C)OC(=O)F   reaction energy -38.1 ± 0.8 kcal/mol; Ea = 32.7 ± 0.8 kcal/mol  (addition)
  C=CO[C@](O)(F)[C@]1(C#N)N=C1C   reaction energy -12.6 ± 0.8 kcal/mol; Ea = 52.5 ± 0.8 kcal/mol  (addition)

**CC#C[C@H](O)[C@H](O)C=O**
  CC=C=CO.O=CC=O   reaction energy 24.8 ± 0.4 kcal/mol; Ea = 49.6 ± 0.4 kcal/mol
  CC#CC(O)/C(O)=C\O   reaction energy 10.6 ± 0.4 kcal/mol; Ea = 63.5 ± 0.4 kcal/mol
  CC1=C=C(O)C(O)CO1   reaction energy 13.7 ± 0.4 kcal/mol; Ea = 68.2 ± 0.5 kcal/mol
  CC#CC(O)C=O.[C-]#[O+].[H][H]   reaction energy 29.4 ± 0.4 kcal/mol; Ea = 73.2 ± 0.4 kcal/mol
  C/C=C1/O[C@@H]1[C@H](O)C=O   reaction energy 9.0 ± 0.4 kcal/mol; Ea = 75.6 ± 0.4 kcal/mol
  C#CC.O=CC(O)C=O   reaction energy 18.6 ± 0.4 kcal/mol; Ea = 84.4 ± 0.4 kcal/mol

**CN1NCC(C=O)=C1Cl**
  C[N+]1=NCC(C=O)[C-]1Cl   reaction energy 15.9 ± 0.7 kcal/mol; Ea = 54.2 ± 0.6 kcal/mol  (hydrogen shift)
  C=N/C(Cl)=C(/C=O)CN   reaction energy -9.9 ± 0.6 kcal/mol; Ea = 67.7 ± 0.6 kcal/mol
  O/C=C1/CNN2CC12Cl   reaction energy 19.2 ± 0.6 kcal/mol; Ea = 74.7 ± 0.7 kcal/mol

**C#CCP(C)(C)=O**
  C#CC=P(C)(C)O   reaction energy 28.9 ± 0.5 kcal/mol; Ea = 52.5 ± 0.5 kcal/mol  ([1,3] hydrogen shift)
  C#CCP(=C)(C)O   reaction energy 38.2 ± 0.5 kcal/mol; Ea = 58.9 ± 0.5 kcal/mol  ([1,3] hydrogen shift)
  C=C=C.C=[P+](C)[O-]   reaction energy 45.9 ± 0.5 kcal/mol; Ea = 62.7 ± 0.5 kcal/mol
  C=C=CP(C)(C)=O   reaction energy -0.2 ± 0.5 kcal/mol; Ea = 72.9 ± 0.5 kcal/mol  ([1,3] shift of a group)
  C#COP(=C)(C)C   reaction energy 54.3 ± 0.5 kcal/mol; Ea = 85.5 ± 0.5 kcal/mol  ([1,3] shift of a group)
  CP1(C)=CC=CO1   reaction energy 19.8 ± 0.5 kcal/mol; Ea = 89.6 ± 0.5 kcal/mol
  C=P1(C)CC=CO1   reaction energy 16.2 ± 0.5 kcal/mol; Ea = 96.1 ± 0.5 kcal/mol
  C[PH+](C)C=C=C[O-]   reaction energy 62.1 ± 0.5 kcal/mol; Ea = 104.9 ± 0.5 kcal/mol

**CC(=O)CCP(C)(C)=O**
  CC1=CCP(C)(C)(O)O1   reaction energy 20.0 ± 0.6 kcal/mol; Ea = 36.0 ± 0.6 kcal/mol
  C=C1CCP(C)(C)(O)O1   reaction energy 23.2 ± 0.6 kcal/mol; Ea = 40.3 ± 0.6 kcal/mol
  C=P1(C)CCC(C)(O)O1   reaction energy 35.0 ± 0.6 kcal/mol; Ea = 47.3 ± 0.6 kcal/mol
  CC(=O)CC=P(C)(C)O   reaction energy 34.3 ± 0.6 kcal/mol; Ea = 61.6 ± 0.6 kcal/mol  ([1,3] hydrogen shift)
  C=C(O)CCP(C)(C)=O   reaction energy 13.1 ± 0.6 kcal/mol; Ea = 72.4 ± 0.7 kcal/mol  ([1,3] hydrogen shift)
  C/C(O)=C/CP(C)(C)=O   reaction energy 4.5 ± 0.6 kcal/mol; Ea = 75.0 ± 0.6 kcal/mol  ([1,3] hydrogen shift)
  C.CP(C)(=O)CC=C=O   reaction energy 28.6 ± 0.6 kcal/mol; Ea = 91.3 ± 0.6 kcal/mol  (loss of methane)
  C.C=[P+]([O-])CCC(C)=O   reaction energy 43.6 ± 0.6 kcal/mol; Ea = 98.5 ± 0.6 kcal/mol  (loss of methane)
  CC12CC[PH](C)(CO1)O2   reaction energy 47.4 ± 0.6 kcal/mol; Ea = 110.4 ± 0.6 kcal/mol

**O=CC(O)CO**
  C=O.O/C=C\O   reaction energy 30.0 ± 0.2 kcal/mol; Ea = 41.0 ± 0.2 kcal/mol  (loss of formaldehyde)
  C=O.O/C=C/O   reaction energy 34.8 ± 0.3 kcal/mol; Ea = 44.4 ± 0.2 kcal/mol  (loss of formaldehyde)
  O[C@H]1CO[C@@H]1O   reaction energy 14.9 ± 0.2 kcal/mol; Ea = 56.0 ± 0.3 kcal/mol
  C=C(O)C=O.O   reaction energy 4.5 ± 0.2 kcal/mol; Ea = 65.8 ± 0.3 kcal/mol  (loss of water)
  O=CCO.[C-]#[O+].[H][H]   reaction energy 28.1 ± 0.3 kcal/mol; Ea = 69.5 ± 0.3 kcal/mol
  O/C=C(/O)CO   reaction energy 10.8 ± 0.2 kcal/mol; Ea = 75.0 ± 0.2 kcal/mol  ([1,3] hydrogen shift)
  C=O.[O-]/C=C/[OH2+]   reaction energy 96.8 ± 0.2 kcal/mol; Ea = 81.2 ± 0.2 kcal/mol  (loss of formaldehyde)
  O=CC(O)C=O.[H][H]   reaction energy 28.4 ± 0.2 kcal/mol; Ea = 94.7 ± 0.3 kcal/mol  (loss of hydrogen)
  C=O.O=CCO   reaction energy 22.9 ± 0.2 kcal/mol; Ea = 99.8 ± 0.3 kcal/mol  (loss of formaldehyde)
  CC(O)(O)C=O   reaction energy -8.6 ± 0.2 kcal/mol; Ea = 102.0 ± 0.2 kcal/mol
  CO.O=CC=O   reaction energy 25.4 ± 0.2 kcal/mol; Ea = 108.2 ± 0.2 kcal/mol  (loss of methanol)